Isomers, calculated energies in kcal/mol (electronic energies, gas phase; best shapes found; ±0.5 kcal/mol)

O=C=CC(=O)N=C=O < O=C=C=C(O)N=C=O < O=C=NC(=O)C#CO
0, 25, 39

C=C1OC1(C)/C=N/CS < C#CO/C(C)=C/NCS < C#COC(C)/C=[NH+]/C[S-] < C#CO/C(C)=C/[NH2+]C[S-]
0, 20, 42, 47

N[C@@](S)(Br)N1C[C@@]12CN2 < NCC1=[N+](C(N)([S-])Br)C1 < NC(S)(Br)NCC1=CN1
0, 12, 21

CO[C@@]12CC[C@@H](C1=O)C2=C=O ≈ CO[C@@]12C[C@@H](CC1=O)C2=C=O < C=CCC(=O)C(=C=C=O)OC < CO[C@@]12CC=C[C@]1(O)C2=C=O < COC1(C#CO)CC=CC1=O
0, 0, 2, 10, 11

CC[C@@H]1O[C@@H](NC)OC1=O < C/C=C/C(=O)OC(O)NC < C=C/C=C(\O)OC(O)NC
0, 5, 31

CC1(C)COCO1 < CC1COCOC1 < CCC1COCO1 < COCC(C)C=O < C=C(C)COCO < C=CCOCOC
0, 1, 4, 9, 12, 25

C[C@@H]1OC[C@H](O)O1 < CC(O)OCC=O < C=COCC(O)O < CC(O)O/C=C/O < C=COC(O)CO
0, 6, 15, 16, 17

C=C(C(C)=O)C(O)SN=O < CC(=O)C(C)(C=O)ON=S < CC(=O)[C@@]1(C)O[C@H]1SN=O < CC(=O)C(C)(C=S)ON=O < C=C(O)[C@@]1(C)O[C@H]1SN=O
0, 6, 12, 13, 21

CCC(C)(C)N[SiH](C)O < CCC(C)(CO)N[SiH2]C < C[SiH2]NCC(C)(C)CO
0, 47, 49

N=NC(=O)F < FC1=NNO1 < FC1=[NH+][N-]O1 < F/N=C1/NO1
0, 47, 72, 87